Substitution at carbon, calculated (gas phase, electronic energies; relative to the pair in contact; products in contact)

reaction energy, barrier in kJ/mol
C=[N+]([O-])[O-].COC1=CCC1 | CC[N+](=O)[O-].[O-]C1=CCC1 | -93 ± 3 | 110 ± 3
C=[N+]([O-])[O-].N#CBr | C=[N+]([O-])OC#N.[Br-] | 20 ± 2 | 77 ± 2
C=[N+]([O-])[O-].CC(Br)c1ccc(C(F)(F)F)cc1 | CC(C[N+](=O)[O-])c1ccc(C(F)(F)F)cc1.[Br-] | -178 ± 5 | 68 ± 5
C=[N+]([O-])[O-].N#CBr | N#CC[N+](=O)[O-].[Br-] | -186 ± 3 | 81 ± 2
C=[N+]([O-])[O-].COCS(C)(=O)=O | C=[N+]([O-])OCOC.CS(=O)[O-] | 11 ± 3 | 118 ± 3
C=[N+]([O-])[O-].CC(Br)c1ccc(C(F)(F)F)cc1 | C=[N+]([O-])OC(C)c1ccc(C(F)(F)F)cc1.[Br-] | -51 ± 5 | 56 ± 5
C=[N+]([O-])[O-].COCS(C)(=O)=O | C=[N+]([O-])OC.CS(=O)(=O)C[O-] | 30 ± 3 | 131 ± 3